Calculated reactions, lowest barriers found (gas phase, electronic energies; products apart; closed-shell steps only)

Start: CCC1SSNC1(C)C

| product | barrier (eV) | reaction energy (eV) | kind |
|---|---|---|---|
| C/C=C/C(C)(C)NSS | 2.52 ± 0.03 | 0.63 ± 0.03 |  |
| CCC(S)C(C)(C)N=S | 2.59 ± 0.03 | 1.49 ± 0.09 |  |
| C=C(C)C(CC)SSN | 3.34 ± 0.03 | 0.35 ± 0.03 |  |
| C.CCC1SSN=C1C | 4.30 ± 0.03 | 0.39 ± 0.03 | loss of methane |